Calculated start, saddle point and product (gas phase, no zero-point energy; ±0.7 kcal/mol)

CC/C=C1\COP(C)C1C → CC/C=C(CO)/C(C)=P/C

Reactant (Å):
C -2.1 -3.0 -0.2
C -0.9 -2.5 0.6
C -0.2 -1.4 -0.2
C -0.0 -0.1 0.2
C -0.6 0.4 1.5
O -0.0 1.7 1.7
P 1.4 1.9 0.9
C 1.2 3.6 0.3
C 0.7 0.9 -0.6
C 1.7 0.4 -1.6
H -2.8 -2.2 -0.4
H -2.6 -3.8 0.4
H -1.8 -3.4 -1.2
H -0.2 -3.3 0.8
H -1.2 -2.1 1.6
H 0.3 -1.7 -1.1
H -0.3 -0.2 2.4
H -1.7 0.5 1.5
H 0.2 3.8 -0.2
H 1.3 4.3 1.1
H 1.9 3.9 -0.4
H -0.0 1.6 -1.1
H 2.5 -0.2 -1.1
H 2.3 1.3 -2.0
H 1.2 -0.1 -2.4

Transition state (Å), 72.6 kcal/mol above it:
C -2.0 -3.0 -0.3
C -0.8 -2.5 0.6
C -0.0 -1.5 -0.1
C 0.1 -0.2 0.3
C -0.6 0.3 1.5
O -0.4 1.8 1.4
P 1.4 1.9 0.9
C 1.4 3.6 0.2
C 0.7 0.9 -0.4
C 1.4 0.6 -1.7
H -2.7 -2.2 -0.5
H -2.6 -3.8 0.2
H -1.7 -3.4 -1.2
H -0.2 -3.4 0.8
H -1.2 -2.2 1.5
H 0.5 -1.8 -1.0
H -0.1 0.0 2.5
H -1.7 0.1 1.6
H 0.5 3.8 -0.4
H 1.6 4.3 1.0
H 2.3 3.6 -0.4
H -0.6 1.8 0.3
H 2.2 -0.1 -1.6
H 1.9 1.6 -2.1
H 0.7 0.3 -2.5

Product (Å), at 26.4 kcal/mol:
C -2.5 -2.4 -0.8
C -1.4 -2.2 0.3
C -0.4 -1.2 -0.1
C 0.0 -0.1 0.6
C -0.5 0.2 2.0
O -1.6 1.0 1.9
P 1.6 2.1 1.0
C 2.7 3.1 -0.1
C 1.0 0.9 0.0
C 1.4 0.6 -1.4
H -3.0 -1.4 -1.0
H -3.2 -3.1 -0.5
H -2.0 -2.6 -1.8
H -0.9 -3.2 0.4
H -1.8 -2.0 1.2
H 0.0 -1.3 -1.1
H 0.2 0.7 2.6
H -0.8 -0.8 2.4
H 2.2 3.5 -0.9
H 3.1 3.9 0.5
H 3.5 2.5 -0.4
H -2.2 0.7 1.2
H 2.0 -0.3 -1.5
H 2.1 1.4 -1.8
H 0.6 0.6 -2.1

Bond lengths, start to saddle to product (Å; atoms in order): O6–P7 1.66, 1.88, 3.51; C9–H22 1.10, 1.76, 3.48; O6–H22 2.76, 1.07, 0.96


C=CC(F)C#CC(=C)O → OC1=C=C2[C@H](F)[C@H]2CC1

Reactant (Å):
C 2.4 -0.9 2.2
C 1.5 0.0 1.8
C 0.0 -0.4 1.7
F -0.8 0.3 2.6
C -0.5 -0.0 0.3
C -0.8 0.2 -0.8
C -1.3 0.6 -2.1
C -1.4 -0.2 -3.1
O -1.6 1.9 -2.3
H 3.4 -0.6 2.3
H 2.2 -1.9 2.3
H 1.7 1.1 1.7
H -0.1 -1.4 1.8
H -1.8 0.1 -4.1
H -1.2 -1.3 -3.0
H -1.5 2.4 -1.4

Transition state (Å), 47.5 kcal/mol above it:
C 1.2 -0.6 0.0
C 0.7 0.0 1.2
C -0.4 -0.5 1.9
F -0.6 -0.0 3.2
C -1.4 0.2 1.0
C -1.5 0.6 -0.2
C -0.8 0.6 -1.3
C 0.1 -0.5 -1.5
O -0.5 1.8 -2.0
H 2.1 -0.1 -0.4
H 1.3 -1.7 0.1
H 1.0 1.1 1.4
H -0.6 -1.6 1.9
H 0.8 -0.4 -2.3
H -0.4 -1.4 -1.4
H -1.0 2.5 -1.6

Product (Å), at 26.0 kcal/mol:
C 1.2 -0.3 -0.1
C 0.6 0.1 1.2
C -0.6 -0.6 1.9
F -0.6 -0.4 3.3
C -0.8 0.6 1.1
C -1.3 0.9 -0.1
C -0.7 0.7 -1.3
C 0.3 -0.5 -1.2
O -0.9 1.3 -2.5
H 2.0 0.5 -0.3
H 1.8 -1.2 0.1
H 1.3 0.5 2.0
H -1.0 -1.5 1.6
H 0.8 -0.5 -2.2
H -0.3 -1.4 -1.1
H -1.5 2.0 -2.4

Bond lengths, start to saddle to product (Å; atoms in order): C1–C8 6.52, 1.88, 1.55; C2–C5 2.45, 2.14, 1.48


C=C(/C=N/C(=C)CC)CO → C=C(CO)C1CC(CC)=N1 (ring closure (ring of 4))

Reactant (Å):
C 1.7 0.0 3.0
C 1.5 0.3 1.7
C 0.2 0.0 1.1
N 0.0 0.3 -0.2
C -1.3 0.0 -0.7
C -2.4 0.6 -0.1
C -1.3 -0.8 -2.0
C -2.6 -1.0 -2.6
C 2.6 0.8 0.8
O 3.8 1.0 1.6
H 2.6 0.2 3.5
H 0.9 -0.4 3.6
H -0.6 -0.4 1.7
H -3.3 0.5 -0.6
H -2.3 1.2 0.7
H -0.8 -1.7 -1.7
H -0.6 -0.3 -2.6
H -3.3 -1.5 -2.0
H -2.5 -1.5 -3.5
H -3.1 0.0 -2.9
H 2.2 1.8 0.4
H 2.8 0.1 -0.0
H 4.5 1.3 1.0

Transition state (Å), 38.7 kcal/mol above it:
C 1.1 0.2 3.1
C 1.2 0.2 1.7
C 0.2 -0.4 0.9
N 0.5 -0.7 -0.5
C -0.7 -0.4 -1.0
C -1.4 0.5 -0.1
C -1.1 -0.9 -2.3
C -2.7 -0.8 -2.5
C 2.3 1.0 1.0
O 3.1 1.6 1.9
H 1.8 0.7 3.7
H 0.3 -0.3 3.5
H -0.5 -1.1 1.4
H -2.5 0.5 -0.0
H -0.9 1.4 0.2
H -0.8 -2.0 -2.4
H -0.6 -0.4 -3.1
H -3.2 -1.4 -1.8
H -2.9 -1.2 -3.5
H -3.0 0.2 -2.4
H 1.9 1.7 0.3
H 2.9 0.2 0.4
H 3.9 2.0 1.5

Product (Å), at 8.2 kcal/mol:
C 1.0 0.3 3.1
C 1.0 0.2 1.8
C -0.2 -0.5 1.1
N 0.2 -1.2 -0.2
C -0.6 -0.5 -0.9
C -1.1 0.4 0.2
C -0.9 -0.6 -2.3
C -2.4 -0.8 -2.6
C 2.0 0.8 0.9
O 2.9 1.6 1.6
H 1.8 0.9 3.6
H 0.3 -0.1 3.7
H -0.7 -1.1 1.8
H -2.2 0.3 0.4
H -0.9 1.4 0.1
H -0.3 -1.5 -2.7
H -0.5 0.2 -2.8
H -2.8 -1.7 -2.2
H -2.6 -0.8 -3.7
H -2.9 0.1 -2.2
H 1.5 1.4 0.1
H 2.5 0.0 0.4
H 3.6 1.9 1.0

Changing bonds at start, saddle and product (Å; atoms numbered as listed): C3–C6 2.90, 2.09, 1.56